Calculated relative energies of isomers, kJ/mol (gas phase, electronic energies; best shapes found; ±3 kJ/mol)

isomer,energy
O[C@@]1(F)NNS[C@@H]1S,0
OC(F)(C=S)NNS,78
F[C@@]1(NNS)O[C@@H]1S,142

isomer,energy
CC(=O)O[SiH2]N(C)C(C)C=O,0
C[C@@H]1C(=O)[C@@](C)(O)O[SiH2]N1C,31
CC(=O)C(=O)C(C)N(C)[SiH2]O,35
C=C(O)C(=O)C(C)N(C)[SiH2]O,46
CC1=C(O)C(C)(O)O[SiH2]N1C,49
C/C(O)=C(/O)C(C)N(C)[SiH]=O,129

isomer,energy
C[C@@H]1CNCC[C@H]1F,0
CC1(C)NCCC1F,7
C=C(C)C(F)CCN,66
CC1(C)[NH2+]C[CH-]C1F,260

isomer,energy
C=CN1C[C@@H](N)C=C[C@@H]1CC,0
CC[C@H]1[C@@H]2C[C@H]3[C@@H]2[C@H](N)CN13,35
C/C=[N+]1/CC(N)C=C[C-]1CC,86

isomer,energy
CC(O)(Cl)C#CC#C[SiH3],0
CC(O)=C=C(Cl)C#C[SiH3],15
CC(Cl)=C=C=C=C(O)[SiH3],55
CC1(Cl)OC1=C=C=C[SiH3],95

isomer,energy
C/C=C/C(C)(C)NC=O,0
C=CC1OCNC1(C)C,72
C=CC(O)C(C)(C)N=C,109
C/C=C/OCN=C(C)C,115
C=CCOCN=C(C)C,136
C=CC(OCN)C(=C)C,139

isomer,energy
C/C=N\CNCOC(C)=O,0
C=CNCNCOC(C)=O,7
C=CN(CNCO)C(C)=O,10
C=CN1CNCOC1(C)O,35
C=NCOC(C)(O)/N=C/C,77
C=CN(CN=C)C(C)(O)O,83
C=CNC(C)(O)OCN=C,89

isomer,energy
COC1=NC[C@@](C)(S)[C@@H]1O,0
CO[C@@H]1NC[C@](C)(S)C1=O,16
C=NC(OC)/C(O)=C(/C)S,111

isomer,energy
C=CC(C=N)C=O,0
C=C/C=C/OC=N,3
N=COC1C=CC1,46

isomer,energy
C[C@@H]1C[Si@@H](O)OC(=O)O1,0
C/C=C/[SiH](O)OC(=O)O,5
C=CC[SiH](O)OC(=O)O,13
CC(C[Si](=O)O)OC=O,91